Computed reactions and their energies (electronic energies, gas phase; relative to separate molecules; products apart, ions in contact; closed-shell steps only; from a machine-learned potential, ±0.6 kcal/mol)

From C[C@@H]1CN[C@H](CN)NC1=O

| product | reaction energy (kcal/mol) | kind |
|---|---|---|
| C[C@@H]1C[NH2+][C@H](CN)N=C1[O-] | 34.6 | hydrogen shift |


From CC1=C2CCN[C@@H]2[C@@H]1C#N

| product | reaction energy (kcal/mol) | kind |
|---|---|---|
| C/C(=C/C#N)C1=CNCC1 | -26.6 | ring opening |
| C[C@@H]1[C@@H](C#N)[C@H]2N3CC[C@]123 | 21.0 |  |


From C1=C(C2CC2)CCS1

| product | reaction energy (kcal/mol) | kind |
|---|---|---|
| C=CCC1=CSCC1 | -5.4 |  |
| C/C=C(\C=S)C1CC1 | 14.5 |  |
| C=CC(C=S)C1CC1 | 21.8 |  |


From C=CC1COC1.NN1C/C1=C\O

| product | reaction energy (kcal/mol) | kind |
|---|---|---|
| NN1CC1(C=O)CCC1COC1 | -47.9 | addition |


From C=C(F)C(N)(O)O

| product | reaction energy (kcal/mol) | kind |
|---|---|---|
| C=C(F)C(=O)O.N | -2.2 | loss of ammonia |
| C=C(F)C(N)=O.O | -6.4 | loss of water |
| C=C(F)C(=N)O.O | 5.2 | loss of water |
| C=C(O)C(=N)O.F | 1.1 | loss of hydrogen fluoride |
| C#CC(N)(O)O.F | 29.4 | loss of hydrogen fluoride |


From NO[C@@H]1C=N[C@H]1C=S

| product | reaction energy (kcal/mol) | kind |
|---|---|---|
| NO/C=C/N=C/C=S | -15.8 | ring opening |
| NS/C=C/N=C\C=O | -48.3 |  |
| S[C@@H]1NO[C@@H]2C=N[C@@H]12 | 30.8 |  |


From N=C1CCSS1.NOC1N=C1S

| product | reaction energy (kcal/mol) | kind |
|---|---|---|
| NOC1N=C1[S-].[NH2+]=C1CCSS1 | -2.3 | hydrogen transfer between molecules |
| NOC1N2[S+]3SCC[C-]3NC12S | 5.2 | [3+2] cycloaddition |


From O=C(CS)COS

| product | reaction energy (kcal/mol) | kind |
|---|---|---|
| OC1(COS)CS1 | 6.7 |  |
| OC1(CS)COS1 | 5.0 |  |
| O=C(CO)CSS | -25.6 |  |
| O/C(=C/S)COS | 8.4 | [1,3] hydrogen shift |
| O/C(=C/OS)CS | 9.0 | [1,3] hydrogen shift |
| C=S.O=CCOS | 32.8 |  |